Calculated start, saddle point and product (gas phase, electronic energies; from a machine-learned potential, ±0.5 kcal/mol)

OC[C@]1([SiH3])C[C@@]1(Cl)Br → C=C1CC1(Cl)Br.O[SiH3]

Reactant (Å):
O -1.842 -1.032 0.496
C -0.476 -1.282 0.188
C 0.162 0.060 -0.099
Si -0.472 1.421 1.034
C 0.469 0.413 -1.555
C 1.566 0.024 -0.634
Cl 2.329 -1.541 -0.867
Br 2.866 1.333 -0.111
H -2.228 -1.838 0.843
H 0.032 -1.747 1.037
H -0.390 -1.951 -0.671
H -0.382 0.968 2.435
H -1.864 1.742 0.685
H 0.347 2.628 0.842
H 0.418 1.450 -1.853
H 0.190 -0.309 -2.311

Transition state (Å), 40.0 kcal/mol above it:
O -1.679 -0.547 0.811
C -0.476 -1.302 -0.267
C 0.344 -0.166 -0.352
Si -0.988 1.048 1.015
C 1.027 0.428 -1.545
C 1.807 -0.129 -0.385
Cl 2.684 -1.637 -0.638
Br 2.818 1.083 0.709
H -2.512 -0.811 1.225
H -0.172 -2.132 0.359
H -1.145 -1.554 -1.079
H 0.143 1.203 1.942
H -2.165 1.442 1.862
H -1.057 2.039 -0.078
H 1.009 1.507 -1.648
H 1.085 -0.131 -2.471

Product (Å), at -2.3 kcal/mol:
O -2.647 0.090 1.045
C -0.111 -1.538 -0.293
C 0.819 -0.775 -0.835
Si -1.540 1.260 1.386
C 1.251 0.202 -1.851
C 2.200 -0.326 -0.786
Cl 3.477 -1.419 -1.267
Br 2.720 0.876 0.611
H -3.162 -0.256 1.773
H 0.120 -2.151 0.567
H -1.119 -1.559 -0.680
H -0.450 0.748 2.236
H -2.176 2.399 2.079
H -1.011 1.699 0.088
H 0.932 1.232 -1.753
H 1.423 -0.146 -2.862

Bond lengths, start to saddle to product (Å; atoms in order): O1–C2 1.42, 1.78, 3.30; C3–Si4 1.88, 2.26, 3.83; O1–Si4 2.86, 1.75, 1.65


O=C(O)C(O)CF → OC1(O)OC1CF

Reactant (Å):
C -0.216 -0.427 -0.419
C 0.383 -1.123 0.798
O 0.559 -0.774 -1.536
C -0.207 1.077 -0.250
O 0.617 1.782 -0.779
O -1.181 1.525 0.541
F -0.402 -0.923 1.914
H -1.243 -0.763 -0.557
H 0.438 -2.189 0.590
H 1.384 -0.738 0.997
H 1.084 0.006 -1.755
H -1.074 2.483 0.613

Transition state (Å), 54.0 kcal/mol above it:
C -0.356 -0.545 -0.262
C 0.494 -1.278 0.754
O 0.189 -0.533 -1.528
C -0.311 0.927 -0.190
O 0.810 1.550 -0.413
O -1.372 1.654 -0.055
F -0.060 -1.173 2.023
H -1.398 -0.882 -0.191
H 0.538 -2.327 0.470
H 1.503 -0.866 0.787
H 1.276 0.842 -0.939
H -1.170 2.569 -0.300

Product (Å), at +32.4 kcal/mol:
C -0.529 -0.535 0.031
C 0.506 -1.361 0.728
O -0.185 -0.176 -1.346
C -0.294 0.839 -0.376
O 0.869 1.532 -0.137
O -1.358 1.678 -0.436
F 0.117 -1.540 2.042
H -1.555 -0.862 0.156
H 0.587 -2.339 0.258
H 1.477 -0.869 0.723
H 1.570 1.086 -0.618
H -1.066 2.484 -0.870

Changing bonds at start, saddle and product (Å; atoms numbered as listed): O3–H11 0.97, 1.85, 2.28; O3–C4 2.38, 2.04, 1.41; O5–H11 2.08, 1.00, 0.96